Loss of formaldehyde: 10 computed examples (gas phase, no zero-point energy; closed-shell steps only)

barrier in kJ/mol
CC#CC(C=S)OC>>C=O.CC#C/C=C/S  166 ± 2
COCCC([O-])(CCCl)OC>>C=O.CCC([O-])(CCCl)OC  298 ± 4
CCC#CN(S)COC>>C=O.CCC#CN(C)S  312 ± 3
CCNC(C=O)CF>>C=O.CC/N=C\CF  353 ± 9
CCSCC(C)(C)C=O>>C=O.CCSC=C(C)C  296 ± 3
CC(N)C/C(=N\CO)NCl>>C=O.CC(N)CC(=N)NCl  179 ± 3
C=C(C)N(C)COC>>C=O.CC/C(C)=N\C  351 ± 2
OCCC(O)[SiH3]>>C=O.CC(O)[SiH3]  397 ± 2
CSC(CN)CCO>>C=O.CSC(C)CN  404 ± 2
CCC#CN(S)COC>>C=O.CCC(C)=C=NS  342 ± 3